Substitution at oxygen, calculated (gas phase, no zero-point energy; reactants and products apart; closed-shell steps only; ±0.02 eV)

(barrier, reaction energy; eV)
- C#[N+][O-].OCS → C#N.O=[SH]CO: 1.92, -1.21
- C#[N+][O-].CSCO → C#N.CS(=O)CO: 2.15, -1.60
- CSCO.O=[N+]([O-])O → CS(=O)CO.O=NO: 2.26, -0.55
- C#[N+][O-].OCC(F)F → C#N.[O-][OH+]CC(F)F: 2.84, 2.31
- C=[N+](C)[O-].O=C(O)CCO → C=NC.O=C(O)CC[OH+][O-]: 3.11, 3.21